Computed reactions, easiest found (electronic energies, gas phase; reactants and products apart; closed-shell steps only)

reaction, reaction energy, barrier (kJ/mol)
COC(N)=C=NCN >> C=N.COC(N)C#N  -41 ± 2  113 ± 2
COC(N)=C=NCN >> CO.N=C=C=NCN  120 ± 3  266 ± 2
O=C1C=C(Oc2ccccc2)C(=O)N1.c1ccncc1 >> O=C1NC(=O)[C@@]2(Oc3ccccc3)[C@H]3C=C[C@H](N=C3)[C@@H]12  -24 ± 6  130 ± 6
C=C1C2=CNS[SiH]1NCC2 >> C=C=C(C=N)CCN[SiH]=S  31 ± 3  91 ± 3
C[C@@H]([C@@H](P)ON)N(C)N >> CC(C=P)N(C)N.NO  59 ± 3  220 ± 3
C[C@@H]([C@@H](P)ON)N(C)N >> C/N=C(/C)C(P)ON.N  -48 ± 3  316 ± 3
CC(C)CN=C=N.NO >> CC(C)CNC(=N)NO  -106 ± 3  120 ± 3
CC(C)CN=C=N.NO >> CC(C)C/N=C(\N)ON  -101 ± 3  146 ± 3
CC(C)CN=C=N.NO >> CC(C)CNC(=N)ON  -100 ± 3  158 ± 3
CC#CC1=CC(=O)NC1=O.CS >> CSC(C)=C=C1CC(=O)NC1=O  -94 ± 4  149 ± 4
C=CC(=C)C.N=C=NCC1CO1 >> C=C[C@@H](C)CC(=N)/N=C/[C@@H]1CO1  -81 ± 4  151 ± 4
C=CC(=C)C.N=C=NCC1CO1 >> C=C(C)[C@@H](C)C(=N)/N=C/[C@@H]1CO1  -91 ± 4  206 ± 9
C=CC(=C)C.N=C=NCC1CO1 >> C/C=C(/C)CC1(CN=C=N)CO1  -107 ± 4  248 ± 4
C=CC(=C)C.N=C=NCC1CO1 >> C=C(C)CCN=C=NCC1CO1  -55 ± 4  260 ± 4
C/C=C1\OC(O)S1 >> CC=C=S.O=CO  3 ± 2  119 ± 2
C/C=C1\OC(O)S1 >> C/C=C(/S)OC=O  -55 ± 2  137 ± 2
C/C=C1\OC(O)S1 >> CC=C=O.OC=S  29 ± 2  156 ± 2
C/C=C1\OC(O)S1 >> C/C=C(\O)SC=O  -52 ± 2  197 ± 2
CC(=O)CCN=C=N.O=[O+][O-] >> CC(=O)CCN1OOOC1=N  -97 ± 6  91 ± 6
O=C1CN2CC1(Cl)N2 >> C=NCC(=O)C(=N)Cl  -121 ± 2  116 ± 9
O=C1CN2CC1(Cl)N2 >> N=[N+]1CC([O-])=C(Cl)C1  77 ± 9  121 ± 9
O=C1CN2CC1(Cl)N2 >> C=[N+]1CC([O-])=C(Cl)N1  111 ± 2  139 ± 9
O=C1CN2CC1(Cl)N2 >> CC(=O)C1(Cl)CN=N1  -31 ± 2  210 ± 2
O=C1CN2CC1(Cl)N2 >> NC1(Cl)CN=CC1=O  -207 ± 2  247 ± 2
O=C1CN2CC1(Cl)N2 >> OC1=CN2CC1(Cl)N2  109 ± 2  374 ± 2
CC(=O)OC1=CC(=O)NC1=O.O=P(O)(O)O >> CC(=O)OC1(OP(=O)(O)O)CC(=O)NC1=O  -73 ± 5  84 ± 5
C=C=C1C=C(C)C(C)[SiH2]O1 >> C=CC1=C[C@@]2(C)C[C@H]2[SiH2]O1  -54 ± 3  282 ± 9
C=C=C1C=C(C)C(C)[SiH2]O1 >> C=C[C@@]12C=C(C)[C@H](C)[Si@@H]1O2  38 ± 3  304 ± 3
C=C=C1C=C(C)C(C)[SiH2]O1 >> C#CC1=C[C@@H](C)[C@H](C)[SiH2]O1  15 ± 3  332 ± 3